Calculated relative energies of isomers, kJ/mol (electronic energies, gas phase; best shapes found; from a machine-learned potential)

CC(=O)C(C)(C)C=O  0
C=C(O)C(C)(C)C=O  46 ± 1
C=C1OC(O)C1(C)C  86 ± 1
CC1(C)C(O)=CC1O  101 ± 1

CCC(=C=O)C(=O)OC  0
COC(=O)C1CCC1=O  18 ± 2
COC(=O)[C@@H]1C[C@H]1C=O  32 ± 2
COC(=O)C1CC=C1O  74 ± 2
CO/C(O)=C/CC=C=O  132 ± 2

SSCC1=NCCO1  0
C1COC2(CSS2)N1  45 ± 3
OCC/N=C1/CSS1  57 ± 3

C=CC(=C)C([SiH3])CC  0
CCC([SiH3])C1=CCC1  32 ± 2
CCC=C=C([SiH3])CC  35 ± 2
CCC=C=CCC[SiH3]  52 ± 2

CN[C@@H](C)[C@](N)(F)OC=O  0
CN(C)[C@@H]1OCO[C@@]1(N)F  56 ± 3
C=N[C@@H](C)[C@](N)(F)OCO  57 ± 3
C[C@@H]1N(C)OCO[C@@]1(N)F  171 ± 3

O=c1ocnc(S)c1Cl  0
O=C1OC=NC(=S)C1Cl  45 ± 3
O=c1oc[nH+]c([S-])c1Cl  54 ± 3
Oc1ocnc(=S)c1Cl  58 ± 3
O=C=C(Cl)/C(S)=N/C=O  117 ± 3

CCSC(=S)CP(F)NC  0
CCSC(=S)P(F)CNC  90 ± 3
CCSC(=S)P(CF)NC  146 ± 3

N#CCC1CCC1=O  0
N#C/C=C\CCC=O  6 ± 2
N#CCC1(C=O)CC1  17 ± 2
N#CC[C@@H]1C[C@H]1C=O  24 ± 2
N#CCC1=C(O)CC1  46 ± 2
N=C1C[C@@H]2C[C@H]1C2=O  47 ± 2
N#CCC1CC=C1O  62 ± 2
O=C1CCC2CC2=N1  105 ± 2
N=C=CC1CCC1=O  111 ± 2
N=C1CC2CC=C2O1  121 ± 2

N/C([SiH3])=C(\O)C=S  0
[NH2+]=C([SiH3])/C([S-])=C/O  31 ± 2
[NH2+]=C([SiH3])/C([S-])=C\O  88 ± 2
N[C@@]1([SiH3])C(=S)[C@@H]1O  172 ± 2
[NH2+]=C1[SiH2][C@@H]([S-])[C@@H]1O  195 ± 2

CC[C@@]1(C)C(=O)CO[C@@H]1S  0
CC[C@@]12S[C@@H]1OC[C@H]2OC  75 ± 3
CCC1=C(OC)COC1S  92 ± 3
CC/C(C=S)=C(/CO)OC  109 ± 3